Computed reactions, easiest found (electronic energies, gas phase; relative to separate molecules; machine-learned potential, ±0.8 kcal/mol)

Reactant: C=NC1CC=N1.CP/N=C(/C)N
Product: C=NC1=N[C@@H](N(PC)[C@H](C)N)C1
Reaction energy: -8 kcal/mol
Barrier: 46 kcal/mol

Reactant: C=NC1CC=N1.CP/N=C(/C)N
Product: C=NC1CCN1N(PC)C(C)=N
Reaction energy: 4 kcal/mol
Barrier: 56 kcal/mol